Computed reactions, easiest found (electronic energies, gas phase; reactants and products apart; from a machine-learned potential, ±0.03 eV)

Start: CC(=O)O.O=C(F)CS
- CC(=O)SCC(=O)F.O: barrier 1.57 eV, energy change 0.09 eV
- CC(=O)OC(=O)CS.F: barrier 1.64 eV, energy change 0.18 eV
- CC(O)(O)SCC(=O)F: barrier 1.65 eV, energy change 0.03 eV